Easiest reactions found, calculated (gas phase, electronic energies; reactants and products apart; closed-shell steps only)

reaction, barrier, reaction energy (eV)
CC/C=C\C(=O)CF >> CC1CC=C(CF)O1  2.66 ± 0.02  -0.08 ± 0.02
C=C[SiH2]/C=C/C(C)F >> C/C(F)=C/[C@H]1[SiH2][C@@H]1C  2.71 ± 0.02  0.57 ± 0.02
C=C[SiH2]/C=C/C(C)F >> C=C/C=C/[SiH2]C=C.F  2.72 ± 0.02  0.51 ± 0.02
C=C[SiH2]/C=C/C(C)F >> C=C[SiH2]C=C=CC.F  3.19 ± 0.02  0.97 ± 0.02
C=C[SiH2]/C=C/C(C)F >> C=C/[SiH]=C\C=C/C.F  3.68 ± 0.03  1.19 ± 0.02
C=C[SiH2]/C=C/C(C)F >> CC(F)C1=C[SiH2]CC1  4.14 ± 0.02  -0.88 ± 0.02
C=C[SiH2]/C=C/C(C)F >> C[C@H](F)[C@H]1C=C[SiH2]C1  4.21 ± 0.03  -0.81 ± 0.02
CBO[C@H]1C2=C(O)C[C@@]21Cl >> CBO[C@H]1[C@@H]2C(=O)C[C@]12Cl  1.27 ± 0.03  -2.04 ± 0.03
CBO[C@H]1C2=C(O)C[C@@]21Cl >> CBOC1C2=C1C(=O)C2.Cl  2.57 ± 0.03  1.06 ± 0.03
CCC1=C(N=C(C)C)NC1 >> C=C(CC)C(=N)N=C(C)C  1.31 ± 0.03  -0.92 ± 0.03
CCC1=C(N=C(C)C)NC1 >> C=C(C)N=C=C(CC)CN  1.76 ± 0.03  0.07 ± 0.03
CCC1=C(N=C(C)C)NC1 >> CCC1=[C-][N+](=C(C)C)NC1  3.20 ± 0.09  1.66 ± 0.03
COC/C(C)=C(/F)Cl >> C=C(C)C(F)Cl.C=O  2.26 ± 0.03  0.30 ± 0.02
COC/C(C)=C(/F)Cl >> COC/C(Cl)=C(\C)F  4.81 ± 0.02  -0.04 ± 0.02
CN(C=S)SS.COC1CP1F >> COC(C=S)CP(F)N(C)SS  2.08 ± 0.04  -1.14 ± 0.04
CN(C=S)SS.COC1CP1F >> COC1CC([S-])[N+](C)(SS)P1F  2.25 ± 0.04  -0.16 ± 0.04